Calculated relative energies of isomers, eV (gas phase, no zero-point energy; best shapes found; from a machine-learned potential, ±0.03 eV)

Fc1ccc(CP)cc1 < FC1C=CC(=CP)C=C1 < F[C@@H]1C=C[C@@]2(C=C1)CP2 < FC1=CC2PCC2=CC1
0.00, 1.22, 1.24, 1.25